[1,5] hydrogen shift, calculated (gas phase, no zero-point energy; closed-shell steps only)

reaction energy, barrier in kcal/mol
C#C/N=C\S | C=C=NC=S | -8.1 ± 0.3 | 20.5 ± 0.3
O=C1CCC2=CCC=C12 | O=C1CCC2=C1CC=C2 | -7.1 ± 0.4 | 23.8 ± 0.4
C/N=C1/NCC1=C=N | C=NC1=C(C=N)CN1 | -1.0 ± 0.6 | 36.3 ± 0.6
CC=C=C=C(O)C(Cl)=C=CC | CC#C/C(Cl)=C(/O)C=C=CC | -15.9 ± 0.8 | 39.7 ± 0.8
C/C=C(/NC)C(=O)SCCF | C=C/C(NC)=C(\O)SCCF | +20.8 ± 0.8 | 42.8 ± 0.8
[N-]=[N+]=N/C=C\C=O | [N-]=[NH+]/N=C\C=C=O | +34.4 ± 0.5 | 47.2 ± 0.5
C[SiH2]C(=N)N(C)C(=O)[SiH2]C | C/[SiH]=C([O-])\[N+](C)=C(/N)[SiH2]C | +43.2 ± 0.8 | 48.8 ± 0.7
C/C=C1/C(S)=NCC1C | C=CC1=C(S)NCC1C | +9.0 ± 0.6 | 94.6 ± 0.6